Calculated reaction energies (electronic energies, gas phase; relative to separate molecules; closed-shell steps only; from a machine-learned potential, ±4 kJ/mol)

reactant: C1=NO[C@@H:3]2C[C@H]12.S=CO/[CH:1]=[N:2]/Br
product: S=CO[C@@H:1]([NH:2]Br)[C@@:3]12C[C@@H]1C=NO2
bonds: broken C3-H4; formed C1-C3, N2-H4
reaction energy: -101 kJ/mol